[1,3] hydrogen shift, calculated (electronic energies, gas phase; closed-shell steps only; ±3 kJ/mol)

barrier, reaction energy in kJ/mol
C=C1CSCC=C1NCO → C=C1CSCC/C1=N/CO: 294, +5
NNc1c[nH]c(N)n1 → N[N-]c1c[nH]c(N)[nH+]1: 274, +142
C=C(S)NC(=O)CO → C=C([SH2+])/N=C(\[O-])CO: 262, +234
CC(C=O)C(=N)S → C/C(=C/O)C(=N)S: 285, -19
CCC1CCC1=C=CN → CCC1=C(/C=C/N)CC1: 336, -77
CNC(=O)C(Br)OC → CN/C(O)=C(/Br)OC: 267, +116
CSC(=O)NN → CS/C(O)=N\N: 212, +64
O=C1C=NSOC1CS → OC1=C=NSOC1CS: 308, +193
CC(N)=C=C(S)C(C)C → C/C(N)=C\C(=S)C(C)C: 154, -93
C=C1C(=O)[C@H](Br)C[C@@H]1C → C=C1C(O)=C(Br)CC1C: 326, +17